Computed reactions, easiest found (gas phase, electronic energies; reactants and products apart; from a machine-learned potential)

Reactions of C=C(C)COCCCl
- C=C(C)C.O=CCCl: energy change +5 ± 1 kcal/mol; barrier 48 ± 1 kcal/mol
- C=C(C)CO.C=CCl: energy change +17 ± 1 kcal/mol; barrier 73 ± 1 kcal/mol
- CC1(CCl)CCOC1: energy change -18 ± 1 kcal/mol; barrier 75 ± 2 kcal/mol
- C=C1CCCOC1.Cl: energy change -2 ± 1 kcal/mol; barrier 83 ± 1 kcal/mol  (loss of hydrogen chloride)
- CC1(C)COC1CCl: energy change -3 ± 1 kcal/mol; barrier 94 ± 1 kcal/mol

* * *

Reactions of CO[C@@H]1CN[C@H](C(O)=S)C1
- CO[C@@H]1CN[C@H](C(=O)S)C1: energy change +1 ± 1 kcal/mol; barrier 33 ± 1 kcal/mol  ([1,3] hydrogen shift)
- COC1CNC(=C=S)C1.O: energy change +36 ± 1 kcal/mol; barrier 87 ± 1 kcal/mol  (loss of water)

* * *

Reactions of COC#CBr.COCN=C=O
- CO/C=N\C(=O)/C(Br)=C/OC: energy change -53 ± 1 kcal/mol; barrier 32 ± 1 kcal/mol  (addition)
- CO/C=N\C(=O)/C(=C/Br)OC: energy change -49 ± 1 kcal/mol; barrier 33 ± 1 kcal/mol  (addition)
- CO/C=N/C(=O)/C(=C/Br)OC: energy change -55 ± 1 kcal/mol; barrier 34 ± 1 kcal/mol  (addition)
- COC/N=C(\OC)C(Br)=C=O: energy change -33 ± 1 kcal/mol; barrier 59 ± 1 kcal/mol
- COC/N=C(/OC)C(Br)=C=O: energy change -39 ± 1 kcal/mol; barrier 60 ± 2 kcal/mol

* * *

Reactions of C=C1C=C(C)C=C1C=S
- CC1=CC2=CSCC2=C1: energy change -13 ± 1 kcal/mol; barrier 19 ± 1 kcal/mol  (ring closure (ring of 5))
- CC1=CC(C=S)=C2CC12: energy change +42 ± 1 kcal/mol; barrier 44 ± 1 kcal/mol  (ring closure (ring of 3))
- CC1=CC2(C=S)CC2=C1: energy change +47 ± 1 kcal/mol; barrier 48 ± 1 kcal/mol  (ring closure (ring of 3))
- CC1=CC(=C=S)C(C)=C1: energy change +1 ± 1 kcal/mol; barrier 58 ± 1 kcal/mol  ([1,7] hydrogen shift)
- C=C1C=C(C)C(C=S)=C1: energy change +1 ± 1 kcal/mol; barrier 94 ± 1 kcal/mol  ([1,5] hydrogen shift)
- CC1=Cc2cscc2C1: energy change -25 ± 1 kcal/mol; barrier 98 ± 1 kcal/mol
- CC1=C=C(C=S)C(C)=C1: energy change +66 ± 2 kcal/mol; barrier 129 ± 1 kcal/mol  ([1,5] hydrogen shift)